Easiest reactions found, calculated (gas phase, electronic energies)

{
  "reactant": "C=CC#CC/C=C\\O",
  "reactions_kcal_mol": [
    {
      "product": "C=C/C=C1\\CC1C=O",
      "barrier": 45.2,
      "reaction_energy": -5.3,
      "error": 0.3
    },
    {
      "product": "O[C@@H]1CC=C=C2C[C@@H]21",
      "barrier": 57.6,
      "reaction_energy": 34.0,
      "error": 0.4
    },
    {
      "product": "CC=C=C1C/C1=C\\O",
      "barrier": 90.4,
      "reaction_energy": 25.2,
      "error": 2.0
    }
  ]
}